Loss of hydrogen fluoride, calculated (gas phase, no zero-point energy; reactants and products apart; closed-shell steps only; ±0.6 kcal/mol)

(barrier, reaction energy; kcal/mol)
- CC(C)CF → C=C(C)C.F: 63.3, +10.9
- C=CC1(F)OCCC1=N → C=C=C1OCCC1=N.F: 60.2, +29.7
- C/C=C/C(=C/N)CF → C=C(C=N)/C=C/C.F: 28.9, +9.9
- C/C=C(/CF)PC → C=CC(=C)PC.F: 72.6, +11.0
- FC[C@@H]1CN=N[C@@H]1F → C=C1CN=NC1F.F: 65.2, +14.1
- CC(=O)NCF.CS → C=NC(C)=O.CS.F: 35.0, +24.1